Lowest calculated barriers found (gas phase, electronic energies; reactants and products apart; closed-shell steps only)

Start: C[SiH2]C1=CN1.S=C=CC1CS1
* C=CC=C=S.C[SiH2]C(=S)C=N, activation energy 39 ± 3 kJ/mol; ΔE -224 ± 3 kJ/mol
* C[SiH2][C@@H]1N[C@H]1SC#C[C@H]1CS1, activation energy 72 ± 3 kJ/mol; ΔE -179 ± 3 kJ/mol
* C/[SiH]=C1\N[C@@H]1S/C=C\[C@H]1CS1, activation energy 77 ± 3 kJ/mol; ΔE -133 ± 3 kJ/mol

Start: CCC=C=C(OC)C(C)=O
* C=O.CCCC#CC(C)=O, activation energy 223 ± 2 kJ/mol; ΔE 54 ± 2 kJ/mol
* CO/C(C1=CC1C)=C(\C)O, activation energy 283 ± 2 kJ/mol; ΔE 110 ± 2 kJ/mol
* C=C(O)C(=C=CCC)OC, activation energy 298 ± 2 kJ/mol; ΔE 42 ± 2 kJ/mol
* C=O.CCC=C=C=C(C)O, activation energy 311 ± 2 kJ/mol; ΔE 123 ± 2 kJ/mol
* C/C=C/C#COC.CC=O, activation energy 333 ± 2 kJ/mol; ΔE 154 ± 2 kJ/mol

Start: C=C(N)CO.CC([SiH3])ON
* C[C@@H]([SiH3])ON[C@@](C)(N)CO, activation energy 173 ± 3 kJ/mol; ΔE -101 ± 3 kJ/mol
* C[C@@H](ON)[SiH2]C[C@@H](N)CO, activation energy 210 ± 3 kJ/mol; ΔE -118 ± 3 kJ/mol

Start: CCC(N)(CC)[SiH](C)C
* CCC(C)(CC)[SiH](C)N, activation energy 287 ± 3 kJ/mol; ΔE -81 ± 3 kJ/mol
* C/C=C(\CC)[SiH](C)C.N, activation energy 306 ± 3 kJ/mol; ΔE 40 ± 3 kJ/mol
* C/C=C(/CC)[SiH](C)C.N, activation energy 306 ± 3 kJ/mol; ΔE 42 ± 3 kJ/mol
* C/C=C(\N)CC.C[SiH2]C, activation energy 327 ± 9 kJ/mol; ΔE 84 ± 3 kJ/mol
* CC.CCC(=N)[SiH](C)C, activation energy 414 ± 3 kJ/mol; ΔE 61 ± 3 kJ/mol

Start: CC(C)=C(C)/C(O)=C\N
* C/C(=C(\O)C=N)C(C)C, activation energy 134 ± 3 kJ/mol; ΔE -39 ± 3 kJ/mol

Start: C/C(Cl)=C\C(=O)C#N
* C=C(Cl)/C=C(\O)C#N, activation energy 129 ± 2 kJ/mol; ΔE 23 ± 2 kJ/mol
* CC(Cl)=C=C(O)C#N, activation energy 297 ± 2 kJ/mol; ΔE 99 ± 2 kJ/mol
* C=C=CC(=O)C#N.Cl, activation energy 320 ± 2 kJ/mol; ΔE 124 ± 2 kJ/mol
* N=C1CC(Cl)=CC1=O, activation energy 372 ± 3 kJ/mol; ΔE -42 ± 2 kJ/mol